Computed reactions, easiest found (electronic energies, gas phase; products apart; closed-shell steps only; machine-learned potential, ±2 kJ/mol)

reactant: C[C@]1(Br)C(=O)C[C@H]1Cl
product: C=CCl.CC(Br)=C=O
reaction energy: 139 kJ/mol
barrier: 230 kJ/mol

reactant: C[C@]1(Br)C(=O)C[C@H]1Cl
product: C/C(Br)=C/Cl.C=C=O
reaction energy: 102 kJ/mol
barrier: 238 kJ/mol

reactant: C[C@]1(Br)C(=O)C[C@H]1Cl
product: C[C@]1(C(=O)Br)C[C@H]1Cl
reaction energy: -1 kJ/mol
barrier: 263 kJ/mol

reactant: C[C@]1(Br)C(=O)C[C@H]1Cl
product: CC1(Br)C=CC1=O.Cl
reaction energy: 73 kJ/mol
barrier: 265 kJ/mol

reactant: C[C@]1(Br)C(=O)C[C@H]1Cl
product: C=CC(C)(Br)C(=O)Cl
reaction energy: -23 kJ/mol
barrier: 291 kJ/mol

reactant: C[C@]1(Br)C(=O)C[C@H]1Cl
product: C[C@H]1C(=O)C[C@@]1(Cl)Br
reaction energy: 6 kJ/mol
barrier: 297 kJ/mol

reactant: C[C@]1(Br)C(=O)C[C@H]1Cl
product: C[C@]1(Br)C(O)=C[C@H]1Cl
reaction energy: 45 kJ/mol
barrier: 340 kJ/mol


reactant: CO/C=C\N(CBr)C(C)S
product: CO/C=C\[NH+](CBr)C(C)[S-]
reaction energy: 114 kJ/mol
barrier: 158 kJ/mol

reactant: CO/C=C\N(CBr)C(C)S
product: COC/C=[N+](\CBr)C(C)[S-]
reaction energy: 109 kJ/mol
barrier: 196 kJ/mol

reactant: CO/C=C\N(CBr)C(C)S
product: C=CS.COC/C=N\CBr
reaction energy: 111 kJ/mol
barrier: 270 kJ/mol